Computed reactions, easiest found (electronic energies, gas phase; products apart; from a machine-learned potential, ±0.5 kcal/mol)

Start: C/N=C/OCCCl
→ C=CCl.CNC=O: activation energy 49.4 kcal/mol; energy change 4.0 kcal/mol
→ CN(C=O)CCCl: activation energy 57.4 kcal/mol; energy change -18.1 kcal/mol
→ C=CO/C=N/C.Cl: activation energy 65.6 kcal/mol; energy change 18.0 kcal/mol
→ C/N=C/OC(C)Cl: activation energy 71.8 kcal/mol; energy change -3.8 kcal/mol